Calculated start, saddle point and product (gas phase, electronic energies; ±0.03 eV)

CO[C@@H]1C=C(N)C[C@]1(C)F → C=O.C[C@@]1(F)C=C[C@@H](N)C1 (loss of formaldehyde)

Start (Å)
C 1.0 -1.6 1.6
O 1.8 -1.2 0.5
C 1.2 -0.2 -0.3
C 0.8 1.0 0.5
C -0.6 1.1 0.5
N -1.3 2.1 1.1
C -1.2 0.0 -0.2
C -0.1 -0.6 -1.0
C -0.1 -0.0 -2.4
F -0.2 -2.0 -1.1
H 0.6 -0.8 2.2
H 1.6 -2.3 2.2
H 0.1 -2.2 1.3
H 2.0 0.0 -1.0
H 1.5 1.7 1.0
H -2.3 1.8 1.4
H -0.9 2.7 1.8
H -2.0 0.4 -0.9
H -1.6 -0.7 0.5
H -1.0 -0.3 -3.0
H 0.1 1.0 -2.4
H 0.8 -0.5 -3.0

Saddle point (Å), 2.26 eV above the start
C 0.7 -1.4 1.7
O 1.7 -1.4 0.8
C 1.3 0.1 -0.6
C 0.9 1.1 0.3
C -0.4 0.8 0.8
N -1.1 1.7 1.6
C -1.1 0.0 -0.3
C -0.0 -0.5 -1.2
C -0.2 -0.0 -2.6
F -0.0 -1.9 -1.2
H 0.0 -0.3 1.6
H 1.0 -1.3 2.7
H -0.1 -2.2 1.5
H 2.2 -0.1 -1.1
H 1.7 1.7 0.8
H -1.9 1.3 2.0
H -0.5 2.1 2.3
H -1.8 0.7 -0.8
H -1.7 -0.8 0.1
H -1.1 -0.4 -3.0
H -0.2 1.0 -2.7
H 0.6 -0.4 -3.3

Product (Å), 0.56 eV from the start
C 2.2 -2.4 0.8
O 3.3 -2.1 1.0
C 0.9 0.3 -0.6
C 0.8 1.0 0.6
C -0.6 0.9 1.2
N -1.1 2.2 1.6
C -1.4 0.4 -0.0
C -0.4 -0.3 -1.0
C -0.7 -0.2 -2.5
F -0.3 -1.7 -0.7
H -0.6 0.1 2.0
H 1.3 -2.2 1.5
H 1.9 -3.1 -0.0
H 1.8 0.2 -1.2
H 1.6 1.5 1.1
H -2.0 2.1 2.0
H -0.5 2.5 2.4
H -1.8 1.2 -0.5
H -2.2 -0.3 0.2
H -1.7 -0.6 -2.7
H -0.7 0.9 -2.8
H 0.1 -0.7 -3.1

Bond lengths, start to saddle to product (Å; atoms in order): C1–H11 1.09, 1.31, 3.94; O2–C3 1.42, 2.09, 3.73; C5–H11 2.85, 1.42, 1.10